Computed reactions and barriers (gas phase, no zero-point energy; from a machine-learned potential, ±0.6 kcal/mol)

COC(/C(=N\[CH3:1])SC)=[S:2] → CO/C(=C(/N=[CH2:1])SC)[SH:2] ([1,5] hydrogen shift): broken C1–H3; formed S2–H3; ΔE 15.1 kcal/mol, Ea = 41.7 kcal/mol